Calculated reactions, lowest barriers found (gas phase, no zero-point energy; reactants and products apart; closed-shell steps only)

{
 "reactant": "C=CSC(C=C)C(C)(C)C",
 "reactions_kcal_mol": [
  {
   "product": "CC(C)(C)/C=C/CCC=S",
   "barrier": 28.9,
   "reaction_energy": -3.6,
   "error": 0.7,
   "type": "[3,3] sigmatropic shift"
  },
  {
   "product": "C/C=C/C(C)(C)C.C=C=S",
   "barrier": 44.1,
   "reaction_energy": 19.8,
   "error": 0.7
  },
  {
   "product": "C=C=CC(C)(C)C.CC=S",
   "barrier": 57.4,
   "reaction_energy": 30.1,
   "error": 0.7
  },
  {
   "product": "C=C(C)C.C=CCSC=C",
   "barrier": 96.8,
   "reaction_energy": 23.2,
   "error": 0.7
  }
 ]
}

{
 "reactant": "CC1C=N1.N/N=C/Cl",
 "reactions_kcal_mol": [
  {
   "product": "C[C@H]1N[C@@H]1[C@@H](Cl)N=N",
   "barrier": 11.5,
   "reaction_energy": -29.0,
   "error": 0.6,
   "type": "addition"
  },
  {
   "product": "C[C@H]1N[C@@H]1[C@H](Cl)N=N",
   "barrier": 14.6,
   "reaction_energy": -30.3,
   "error": 0.6,
   "type": "addition"
  },
  {
   "product": "CC1=NC1N(N)CCl",
   "barrier": 29.2,
   "reaction_energy": -24.8,
   "error": 0.6,
   "type": "addition"
  },
  {
   "product": "C[C@H]1CN1[C@@H](Cl)N=N",
   "barrier": 41.5,
   "reaction_energy": -25.3,
   "error": 0.6,
   "type": "addition"
  }
 ]
}

{
 "reactant": "N=C(N)/C(=C\\Br)CN",
 "reactions_kcal_mol": [
  {
   "product": "NC1(N)NC/C1=C/Br",
   "barrier": 62.1,
   "reaction_energy": 17.0,
   "error": 0.6
  },
  {
   "product": "N#CN.NC/C=C\\Br",
   "barrier": 72.8,
   "reaction_energy": 19.4,
   "error": 0.6
  },
  {
   "product": "N=C(N)C1(CBr)CN1",
   "barrier": 73.5,
   "reaction_energy": 3.2,
   "error": 0.6
  },
  {
   "product": "N=C1NC1(CN)CBr",
   "barrier": 81.6,
   "reaction_energy": 24.9,
   "error": 0.6
  }
 ]
}

{
 "reactant": "CC[C@H]1B[C@H]1Cl.CSSCO",
 "reactions_kcal_mol": [
  {
   "product": "CC/C=C(\\Cl)[BH2-][S+](C)SCO",
   "barrier": 33.0,
   "reaction_energy": -38.1,
   "error": 0.8
  }
 ]
}

{
 "reactant": "N[C@]1(O)C(=C=O)O[C@@H]1F",
 "reactions_kcal_mol": [
  {
   "product": "NC(=O)C(F)OC=C=O",
   "barrier": 32.0,
   "reaction_energy": -26.1,
   "error": 0.7
  },
  {
   "product": "N.O=C=C1OC(F)C1=O",
   "barrier": 38.9,
   "reaction_energy": 10.1,
   "error": 0.6,
   "type": "loss of ammonia"
  },
  {
   "product": "N=C(O)C(F)OC#CO",
   "barrier": 45.1,
   "reaction_energy": 19.9,
   "error": 0.7
  },
  {
   "product": "N=C(O)C(F)OC=C=O",
   "barrier": 49.0,
   "reaction_energy": -13.3,
   "error": 0.7
  },
  {
   "product": "NC1=C(C(=O)O)OC1F",
   "barrier": 49.0,
   "reaction_energy": -27.4,
   "error": 0.7,
   "type": "[1,3] shift of a group"
  },
  {
   "product": "NC(=O)C(=C=O)OCF",
   "barrier": 51.5,
   "reaction_energy": -30.4,
   "error": 0.6
  },
  {
   "product": "NC(O)=C=C=O.O=CF",
   "barrier": 54.8,
   "reaction_energy": -24.7,
   "error": 2.1,
   "type": "retro-[2+2] cycloaddition"
  }
 ]
}

{
 "reactant": "B/C(C#N)=C\\CC",
 "reactions_kcal_mol": [
  {
   "product": "B=C(C#N)CCC",
   "barrier": 45.0,
   "reaction_energy": 17.6,
   "error": 0.5,
   "type": "[1,3] hydrogen shift"
  },
  {
   "product": "BC(=C)C#N.C=C",
   "barrier": 69.9,
   "reaction_energy": 28.8,
   "error": 0.5,
   "type": "loss of ethylene"
  },
  {
   "product": "BC(=C=N)C1CC1",
   "barrier": 77.2,
   "reaction_energy": 25.1,
   "error": 0.5
  },
  {
   "product": "B=NC#CCCC",
   "barrier": 78.9,
   "reaction_energy": 4.9,
   "error": 0.5
  }
 ]
}

{
 "reactant": "C=CC(S/C=C/C=O)C(C)(C)C",
 "reactions_kcal_mol": [
  {
   "product": "CC(C)(C)/C=C/CC(C=O)C=S",
   "barrier": 26.5,
   "reaction_energy": 4.2,
   "error": 0.8,
   "type": "[3,3] sigmatropic shift"
  },
  {
   "product": "C=C=CC(C)(C)C.O=CCC=S",
   "barrier": 62.1,
   "reaction_energy": 39.0,
   "error": 0.8
  },
  {
   "product": "C#C.CC(C)(C)CS/C=C/C=O",
   "barrier": 122.5,
   "reaction_energy": 39.2,
   "error": 0.8,
   "type": "loss of acetylene"
  }
 ]
}

{
 "reactant": "COC1CCN=C(Cl)C1",
 "reactions_kcal_mol": [
  {
   "product": "C=COC.C=NC(=C)Cl",
   "barrier": 68.3,
   "reaction_energy": 46.0,
   "error": 0.6,
   "type": "retro-[4+2] cycloaddition"
  },
  {
   "product": "C=CC(CC(=N)Cl)OC",
   "barrier": 84.5,
   "reaction_energy": 15.8,
   "error": 0.7
  },
  {
   "product": "C=N/C(Cl)=C\\C(C)OC",
   "barrier": 109.4,
   "reaction_energy": 22.1,
   "error": 0.6
  }
 ]
}

{
 "reactant": "C=CC(CCl)S/C=C/Br",
 "reactions_kcal_mol": [
  {
   "product": "S=CC(Br)C/C=C/CCl",
   "barrier": 23.8,
   "reaction_energy": -4.9,
   "error": 0.6,
   "type": "[3,3] sigmatropic shift"
  },
  {
   "product": "C/C=C/CCl.S=C=CBr",
   "barrier": 44.4,
   "reaction_energy": 24.0,
   "error": 0.7
  },
  {
   "product": "C=C/C=C\\Cl.S=CCBr",
   "barrier": 47.6,
   "reaction_energy": 18.0,
   "error": 0.6
  },
  {
   "product": "C=C=CCCl.S=CCBr",
   "barrier": 57.9,
   "reaction_energy": 32.7,
   "error": 0.6
  }
 ]
}

{
 "reactant": "OCC(O)C=C=CF",
 "reactions_kcal_mol": [
  {
   "product": "C=O.O/C=C/C=C\\F",
   "barrier": 41.6,
   "reaction_energy": -1.0,
   "error": 0.6,
   "type": "loss of formaldehyde"
  },
  {
   "product": "C#CCF.O=CCO",
   "barrier": 46.2,
   "reaction_energy": 15.4,
   "error": 0.6
  },
  {
   "product": "OC1C=C(CF)OC1",
   "barrier": 58.8,
   "reaction_energy": -28.8,
   "error": 0.6
  },
  {
   "product": "OC1CO/C(=C\\F)C1",
   "barrier": 63.5,
   "reaction_energy": -23.8,
   "error": 0.6
  },
  {
   "product": "O.OCC=C=C=CF",
   "barrier": 71.4,
   "reaction_energy": 20.5,
   "error": 0.6,
   "type": "loss of water"
  }
 ]
}

{
 "reactant": "C=C(F)C1=[PH]2OC12.C[SiH2]C(C)Cl",
 "reactions_kcal_mol": [
  {
   "product": "C[C@H](Cl)[Si@H](C)C/C(F)=C1\\COP1",
   "barrier": 33.0,
   "reaction_energy": -30.1,
   "error": 0.9
  },
  {
   "product": "C/C(F)=C1/PO[C@H]1[Si@H](C)[C@@H](C)Cl",
   "barrier": 33.3,
   "reaction_energy": -29.3,
   "error": 0.8
  },
  {
   "product": "C/C(F)=C1/PO[C@H]1[Si@@H](C)[C@H](C)Cl",
   "barrier": 34.8,
   "reaction_energy": -28.9,
   "error": 0.9
  },
  {
   "product": "C/C(F)=C1\\PO[C@H]1[Si@H](C)[C@H](C)Cl",
   "barrier": 49.1,
   "reaction_energy": -29.1,
   "error": 0.8
  },
  {
   "product": "C[C@H](Cl)[Si@H](C)C/C(F)=C1/COP1",
   "barrier": 49.3,
   "reaction_energy": -30.6,
   "error": 0.9
  },
  {
   "product": "C=C(F)[C@]1([Si@H](C)[C@@H](C)Cl)COP1",
   "barrier": 51.4,
   "reaction_energy": -30.7,
   "error": 0.8
  }
 ]
}

{
 "reactant": "CCNC(C)(C)C(C)(N)Cl",
 "reactions_kcal_mol": [
  {
   "product": "CCNC(C)(C)C(C)=N.Cl",
   "barrier": 25.0,
   "reaction_energy": 14.9,
   "error": 0.7,
   "type": "loss of hydrogen chloride"
  },
  {
   "product": "CC(N)Cl.CCN=C(C)C",
   "barrier": 96.3,
   "reaction_energy": 15.4,
   "error": 0.7
  }
 ]
}